Computed reactions, easiest found (gas phase, no zero-point energy; reactants and products apart; closed-shell steps only; machine-learned potential)

{"reactant": "CC#C/C=C(/CN)C(C)N", "reactions_kcal_mol": [{"product": "C/C=C(\\C=C=C(C)N)CN", "barrier": 59.4, "reaction_energy": -1.5, "error": 0.7, "type": "[1,5] shift of a group"}, {"product": "CC=C=C[C@]1(CN)N[C@@H]1C", "barrier": 70.3, "reaction_energy": 11.5, "error": 0.7}, {"product": "CC=C=C/C(=C/N)C(C)N", "barrier": 82.7, "reaction_energy": -3.3, "error": 0.7, "type": "[1,5] hydrogen shift"}, {"product": "C=N.CC#C/C=C\\C(C)N", "barrier": 105.7, "reaction_energy": 22.9, "error": 0.7}]}
{"reactant": "CC(C=O)C(=N)CC=O", "reactions_kcal_mol": [{"product": "CC1=COC(O)CC1=N", "barrier": 32.1, "reaction_energy": -8.7, "error": 0.7}, {"product": "C[C@H]1C(=N)C=CO[C@H]1O", "barrier": 33.1, "reaction_energy": -6.9, "error": 0.7}, {"product": "C/C(=C/O)C(=N)/C=C\\O", "barrier": 41.3, "reaction_energy": 0.8, "error": 0.6}, {"product": "C[C@H]1/C(=C\\C=O)N[C@@H]1O", "barrier": 53.8, "reaction_energy": 5.6, "error": 0.7}, {"product": "C[C@H]1C(CC=O)=N[C@@H]1O", "barrier": 77.2, "reaction_energy": 13.3, "error": 0.7}]}
{"reactant": "NC=C=C(Br)C/C=C\\N", "reactions_kcal_mol": [{"product": "N=C[C@H]1C[C@@]1(Br)/C=C/N", "barrier": 30.8, "reaction_energy": -8.2, "error": 0.6}, {"product": "NC#C[C@]1(Br)C[C@@H]1CN", "barrier": 53.2, "reaction_energy": 15.8, "error": 0.6}]}
{"reactant": "CON1[C@H](C)[C@H]1F", "reactions_kcal_mol": [{"product": "C/C=[N+](/[CH-]F)OC", "barrier": 39.6, "reaction_energy": 31.5, "error": 0.6, "type": "ring opening"}, {"product": "C=CC(F)NOC", "barrier": 60.3, "reaction_energy": -10.0, "error": 0.5}]}
{"reactant": "NNCC#CS.[C-]#[N+]NC=N", "reactions_kcal_mol": [{"product": "N=CN/N=C\\SC#CCNN", "barrier": 28.7, "reaction_energy": -36.6, "error": 0.8, "type": "addition"}, {"product": "[C-]#[N+]N/C=N/C([C]S)CNN", "barrier": 61.7, "reaction_energy": 11.4, "error": 2.1, "type": "addition"}]}
{"reactant": "CCC(N)(O)C(=O)OC", "reactions_kcal_mol": [{"product": "CCC(=O)C(=O)OC.N", "barrier": 41.3, "reaction_energy": 11.3, "error": 0.6, "type": "loss of ammonia"}, {"product": "CCC(N)=O.CO.[C-]#[O+]", "barrier": 52.6, "reaction_energy": 14.0, "error": 0.6}, {"product": "CCC(=N)C(=O)OC.O", "barrier": 56.2, "reaction_energy": 11.1, "error": 0.6, "type": "loss of water"}, {"product": "C=C.CO/C(O)=C(/N)O", "barrier": 74.3, "reaction_energy": 56.0, "error": 0.6, "type": "loss of ethylene"}, {"product": "CC.COC(=O)C(=N)O", "barrier": 101.6, "reaction_energy": 12.7, "error": 0.6, "type": "loss of ethane"}]}
{"reactant": "CC(=O)C1=COC1CN", "reactions_kcal_mol": [{"product": "CC(=O)/C(C=O)=C\\CN", "barrier": 24.3, "reaction_energy": -18.5, "error": 0.7, "type": "ring opening"}, {"product": "CC(=O)/C(C=O)=C/CN", "barrier": 29.7, "reaction_energy": -17.2, "error": 0.6, "type": "ring opening"}, {"product": "CC1=C(C=O)C(CN)O1", "barrier": 31.8, "reaction_energy": -1.2, "error": 0.7, "type": "[1,5] shift of a group"}, {"product": "C/C(O)=C1/[C@H]2NC[C@@H]1O2", "barrier": 42.1, "reaction_energy": 16.5, "error": 0.6}]}
{"reactant": "C/C(Cl)=N\\C(C)(Br)CN", "reactions_kcal_mol": [{"product": "Br.CC(=C/N)/N=C(\\C)Cl", "barrier": 25.5, "reaction_energy": 12.8, "error": 0.7, "type": "loss of hydrogen bromide"}, {"product": "Br.C=C(Cl)/N=C(/C)CN", "barrier": 35.6, "reaction_energy": 22.9, "error": 0.7, "type": "loss of hydrogen bromide"}, {"product": "C/C(Br)=N\\C(C)Cl.C=N", "barrier": 62.5, "reaction_energy": 25.5, "error": 0.6}]}
{"reactant": "C[C@H]1CS[C@]1(C)O", "reactions_kcal_mol": [{"product": "CC(=O)C(C)CS", "barrier": 37.8, "reaction_energy": -7.2, "error": 0.6}, {"product": "C=C(O)C(C)CS", "barrier": 48.2, "reaction_energy": 4.5, "error": 0.5}, {"product": "CCCSC(C)=O", "barrier": 82.2, "reaction_energy": -13.4, "error": 0.5}]}
{"reactant": "O=C1NCC1F.OC#C/C=C/O", "reactions_kcal_mol": [{"product": "O=C=C(/C=C/O)[C@]1(O)NC[C@H]1F", "barrier": 10.5, "reaction_energy": -30.8, "error": 0.9, "type": "addition"}, {"product": "OC1=C=C[C@H](O)O[C@]12NC[C@@H]2F", "barrier": 31.6, "reaction_energy": 1.1, "error": 0.9, "type": "[4+2] cycloaddition"}, {"product": "OC1=C=C[C@H](O)O[C@]12NC[C@H]2F", "barrier": 36.6, "reaction_energy": 2.6, "error": 0.8, "type": "[4+2] cycloaddition"}, {"product": "O/C=C/C=C(\\O)OC1=C(F)CN1", "barrier": 47.7, "reaction_energy": -9.3, "error": 0.8, "type": "addition"}]}
{"reactant": "C=C1O[C@](F)(Cl)N(C)[C@@H]1O", "reactions_kcal_mol": [{"product": "C=C(C=O)OC(F)(Cl)NC", "barrier": 48.9, "reaction_energy": 10.5, "error": 0.7}, {"product": "CN1[C@@H]2O[C@]2(C)O[C@]1(F)Cl", "barrier": 60.2, "reaction_energy": 13.1, "error": 0.7}, {"product": "C/N=C(/F)Cl.CC(=O)C=O", "barrier": 60.8, "reaction_energy": 18.3, "error": 0.7}, {"product": "C=NC(F)(Cl)O/C(C)=C/O", "barrier": 67.4, "reaction_energy": 22.0, "error": 0.7}, {"product": "C=C(O/C(F)=N/C)C(O)Cl", "barrier": 68.2, "reaction_energy": 13.5, "error": 0.7}]}
{"reactant": "ClC1=CCCC12SS2", "reactions_kcal_mol": [{"product": "S=S=C1CCC=C1Cl", "barrier": 30.3, "reaction_energy": -0.6, "error": 2.1, "type": "ring opening"}, {"product": "SSC1=C(Cl)C=CC1", "barrier": 48.3, "reaction_energy": -0.4, "error": 0.6}, {"product": "S=C1SCCC=C1Cl", "barrier": 67.0, "reaction_energy": -3.0, "error": 2.1}]}